Loss of nitrogen, calculated barrier (gas phase, electronic energies; closed-shell steps only; ±0.6 kcal/mol)

(barrier; kcal/mol)
C[C@]1(N)C[C@@](N)(O)SN=N1 → CC(=N)CC(N)(O)S.N#N: 7.2
C=C1N2C(=O)C12N=N → C=C1C2C(=O)N12.N#N: 29.8
N=NC1(N=O)CCC1 → CC1(N=O)CC1.N#N: 59.2
CBC(=O)N=N → C[BH2-]C#[O+].N#N: 10.7